[1,2] shift of a group, calculated reaction energy and barrier (gas phase, electronic energies; closed-shell steps only)

(reaction energy, barrier; eV)
C=C=C1C[BH-](O)C1=[NH2+] | C=C=C1CC1(N)BO | -0.44 ± 0.02 | 0.27 ± 0.02
CC(=O)O[CH-]C#N | CC(=O)C([O-])C#N | -0.30 ± 0.02 | 0.50 ± 0.02
C=CC([O-])(C=C)C(F)(F)F | C=CO[C-](C=C)C(F)(F)F | 0.66 ± 0.03 | 2.18 ± 0.03
CS(=O)[CH-]C#N | CC(C#N)S[O-] | -0.42 ± 0.02 | 2.23 ± 0.02
CONC1(C)CCSS1 | CONC1(C)CCS1=S | 1.01 ± 0.03 | 2.29 ± 0.09
O=[N+]([O-])CC(O)COP(=O)(O)O | O=NOCC(O)COP(=O)(O)O | 0.12 ± 0.04 | 2.65 ± 0.04